Isomers by computed energy, kcal/mol (electronic energies, gas phase; best shapes found; from a machine-learned potential, ±0.5 kcal/mol)

| isomer | energy |
|---|---|
| CC(CO)=C1CCCC1 | 0 |
| C=C1COCC1CCC | 9 |
| C=C(CO)C(=C)CCC | 15 |
| CCCC1=C(CO)CC1 | 23 |
| C=C1COC1(C)CCC | 23 |

| isomer | energy |
|---|---|
| C/C=C1\CCCC1CC | 0 |
| C=CC(=C)C(CC)CC | 16 |
| C=C[C@@]1(C)[C@H](C)[C@H]1CC | 23 |
| CCC(CC)C1=CCC1 | 24 |

| isomer | energy |
|---|---|
| CCC(CN)C(C)=O | 0 |
| C/C=C/C(C)(O)CN | 12 |
| CC[C@@H]1O[C@@]1(C)CN | 22 |

| isomer | energy |
|---|---|
| CN/C(Cl)=N\O | 0 |
| CNC(Cl)N=O | 16 |
| CN/C=[N+](/[O-])Cl | 33 |
| CN[C]N(O)Cl | 51 |

| isomer | energy |
|---|---|
| CCCC1(O)CCCO1 | 0 |
| CC/C=C(\CO)CCO | 21 |
| CCCC1(CO)CCO1 | 26 |
| CCCC1(CO)[CH-]C[OH+]1 | 120 |

| isomer | energy |
|---|---|
| CC1=C(N)C1=S | 0 |
| CC1=C(S)C1=N | 15 |
| CC1=C(N)S[C]1 | 34 |

| isomer | energy |
|---|---|
| C=C1CC(=O)OCC1=O | 0 |
| O=C1COC(=O)[C@@H]2C[C@H]12 | 6 |
| C=C1CC(=O)OC=C1O | 8 |
| C=C1C=C(O)OCC1=O | 13 |
| C=C(CC=O)C(=O)C=O | 22 |
| C=C(C=C=O)C(=O)CO | 26 |
| C#CC(=O)COC(=C)O | 57 |
| O=C1CO[C@@]23C[C@@]12CO3 | 66 |

| isomer | energy |
|---|---|
| NNC(=S)C(=O)F | 0 |
| N/N=C(/S)C(=O)F | 5 |
| N=NC(S)C(=O)F | 17 |
| OC1(F)NNC1=S | 25 |
| [NH2+]=N/C([S-])=C(\O)F | 29 |
| NNC1(F)SC1=O | 33 |
| NN[C-]1[S+]2OC12F | 64 |

| isomer | energy |
|---|---|
| CC1SCSN1C | 0 |
| CSN(C)C(C)=S | 1 |
| CNC(C)SC=S | 5 |
| C=CN(C)SCS | 18 |

| isomer | energy |
|---|---|
| C[C@@H]1CC[C@@](C)(CO)N1 | 0 |
| C=CC(C)(CO)NCC | 18 |
| CCN[C@@]1(C)CO[C@@H]1C | 25 |